Loss of methane, calculated barrier and reaction energy (gas phase, no zero-point energy; products apart; closed-shell steps only)

barrier, reaction energy in kcal/mol
C[BH2-][O+](C)CCC=N>>C.CBOCCC=N  63.9 ± 0.6  -42.6 ± 0.6
CC(=O)CCS>>C.O=C1CCS1  75.9 ± 0.5  9.4 ± 0.4
C=C(O)OCN(C)C(C)C>>C.C=CN(C)COC(=C)O  91.9 ± 2.1  16.2 ± 0.7
CSC[C@@H](N)[C@H](O)Cl>>C.N[C@@]1([C@H](O)Cl)CS1  81.6 ± 2.1  14.3 ± 0.6
BCC(C)(O)CO>>BCC(=O)CO.C  92.2 ± 0.5  7.5 ± 0.5
C[Si](C)(C)CS>>C.C=[Si](C)CS  95.4 ± 0.4  53.2 ± 0.4